Lowest calculated barriers found (electronic energies, gas phase; products apart; ±0.8 kcal/mol)

Start: CSCCC(=O)/C(N)=C(/C)O
* CSCC/C(O)=C(\N)C(C)=O, activation energy 3.9 kcal/mol, ΔE = +0.2 kcal/mol
* CSCC[C@@]1(O)C(=N)[C@@]1(C)O, activation energy 59.3 kcal/mol, ΔE = +44.5 kcal/mol
* CSCCC(=O)C(N)C(C)=O, activation energy 64.0 kcal/mol, ΔE = +0.5 kcal/mol
* CSCCC(=O)[C@@H]1N[C@]1(C)O, activation energy 92.3 kcal/mol, ΔE = +18.2 kcal/mol
* C.CSCCC(=O)C(N)=C=O, activation energy 94.1 kcal/mol, ΔE = +23.4 kcal/mol